Addition: 6 computed examples (gas phase, electronic energies; relative to separate molecules; closed-shell steps only; machine-learned potential)

barrier in kJ/mol
N/C=C/[S+]1[BH2-]C1.N=CC1(O)CC1>>N=CC1(OC(N)C[S+]2[BH2-]C2)CC1  160 ± 4
CS(=O)(=O)CO.[CH2-][S+](C)C>>C[S+](C)C=S(C)([O-])(O)CO  315 ± 3
C=NCCN.OB1C=CCO1>>NC/C=N/CC1COB(O)C1  132 ± 3
Cc1oc(=O)sc1O.O=C(Br)C(O)F>>C[C@]1(O[C@H](Br)[C@@H](O)F)OC(=O)SC1=O  143 ± 4
NC#CN=C=O.[C-]#[N+]COC=N>>[C-]#[N+]COC(=N)C(=O)/N=C/[C]N  188 ± 4
CC(=S)SN=O.OCC(S)CO>>CC(=S)SN(O)SC(CO)CO  177 ± 9